Calculated barriers (electronic energies, gas phase; relative to separate molecules; closed-shell steps only; machine-learned potential)

# CCOPO.FC#CC(F)S
1. CCOPO/C(F)=C/C(F)S; activation energy 1.63 ± 0.03 eV  (addition)

---

# C[C@H]1C[SiH2][C@]1(CO)N=C=O
1. C[C@H]1C[SiH2][C@@]12COC(O)=N2; activation energy 2.36 ± 0.03 eV
2. CC(C[SiH3])C1=NC(=O)OC1; activation energy 2.65 ± 0.03 eV
3. C[C@H]1C[SiH2][C@@]12COC(=O)N2; activation energy 2.92 ± 0.03 eV
4. C=CC[SiH2]/C(CO)=N/C=O; activation energy 2.97 ± 0.03 eV
5. C=O.C[C@H]1C[SiH2][C@@H]1N=C=O; activation energy 3.99 ± 0.03 eV  (loss of formaldehyde)

---

# O=C1CCNC1(F)P
1. F.O=C1CCNC1=P; activation energy 1.41 ± 0.02 eV  (loss of hydrogen fluoride)
2. F.O=C1CCN=C1P; activation energy 1.55 ± 0.02 eV  (loss of hydrogen fluoride)
3. O[C@]12CCN[C@@]1(F)P2; activation energy 2.29 ± 0.02 eV

---

# C=C1[C@H](OC)OC[C@H](N)N1N
1. COC(OCC=N)/C(C)=N/N; activation energy 2.32 ± 0.03 eV
2. C=C(NN)C(OC)OCC=N; activation energy 3.00 ± 0.04 eV

---

# C[C@]1(CN)CC[C@@H](N)C(=N)S1
1. C/C(=C/N)CCC(N)C(N)=S; activation energy 2.27 ± 0.03 eV
2. C=C(CN)CCC(N)C(N)=S; activation energy 2.34 ± 0.03 eV
3. C/C(=C/CC(N)C(N)=S)CN; activation energy 2.86 ± 0.03 eV
4. C/C(=C\N)CCC(N)C(=N)S; activation energy 3.45 ± 0.09 eV
5. CC1(CCCN)CNC(=N)S1; activation energy 4.07 ± 0.03 eV
6. CC(CN)(CCCN)SC#N; activation energy 4.46 ± 0.03 eV

---

# CCC(C)(CC)P(C)N
1. CCC(C)CC.CP=N; activation energy 3.79 ± 0.03 eV
2. C=C(CC)P(C)N.CC; activation energy 3.86 ± 0.09 eV  (loss of ethane)

---

# CCC1CNO1
1. C/C=C\CNO; activation energy 2.77 ± 0.02 eV

---

# COC(C)(CN)/C(O)=C/S
1. C/C(CN)=C(/O)C=S.CO; activation energy 2.65 ± 0.03 eV  (loss of methanol)
2. CO[C@]1(C)CN[C@]1(O)CS; activation energy 2.73 ± 0.03 eV
3. C=C(CN)/C(O)=C/S.CO; activation energy 2.88 ± 0.03 eV  (loss of methanol)
4. COC(C)CN.O=C=CS; activation energy 4.16 ± 0.03 eV
5. C=N.COC(C)/C(O)=C/S; activation energy 4.43 ± 0.03 eV

---

# CCNC(S)NCC
1. CCNC([S-])[NH2+]CC; activation energy 1.27 ± 0.02 eV  ([1,3] hydrogen shift)
2. CC/N=C/NCC.S; activation energy 2.43 ± 0.02 eV  (loss of hydrogen sulfide)
3. CCNC(=S)NCC.[H][H]; activation energy 3.19 ± 0.03 eV  (loss of hydrogen)
4. C=C.CCNC(N)S; activation energy 3.29 ± 0.02 eV  (loss of ethylene)

---

# C=C(Cl)N(C)/C(O[SiH3])=C(/C)F
1. C=C(F)/C(O[SiH3])=[N+](/C)[C-](C)Cl; activation energy 2.38 ± 0.04 eV  ([1,6] hydrogen shift)
2. C#CCl.C/N=C(\O[SiH3])C(C)F; activation energy 3.33 ± 0.03 eV

---

# C=NC(=O)C=N.O=C=C=CNO
1. N=CC(=O)NCC(=C=O)/C=N/O; activation energy -0.08 ± 0.04 eV  (addition)
2. C=NC(=O)C=[NH2+].O=C=C=CN[O-]; activation energy 1.10 ± 0.10 eV  (hydrogen transfer between molecules)
3. N=C/C(O)=N/CC(=C=C=O)NO; activation energy 1.49 ± 0.04 eV  (addition)

---

# FCC1=NNC1
1. C=C(CF)N=N; activation energy 1.36 ± 0.02 eV  (ring opening)
2. C=N.N#CCF; activation energy 1.73 ± 0.09 eV  (retro-[2+2] cycloaddition)
3. FCC1[CH-][NH+]=N1; activation energy 2.22 ± 0.02 eV  ([1,2] hydrogen shift)
4. F/C=C1\CNN1; activation energy 3.25 ± 0.02 eV  ([1,3] hydrogen shift)